Lowest calculated barriers found (electronic energies, gas phase; reactants and products apart)

Reactions of C#N.OCCc1ccco1

| product | barrier (kcal/mol) | reaction energy (kcal/mol) | kind |
|---|---|---|---|
| OCC[C@@]12C=C[C@@H](C=N1)O2 | 29.2 ± 0.7 | 11.9 ± 0.7 | [4+2] cycloaddition |
| N=CC1C=CO/C1=C\CO | 43.3 ± 0.7 | 8.7 ± 0.7 | addition |
| N#C[C@@H]1C=C[C@@H](CCO)O1 | 45.5 ± 0.7 | -4.2 ± 0.7 | addition |
| N=COCCc1ccco1 | 54.9 ± 0.7 | -12.9 ± 0.7 | addition |

Reactions of C#N.NCc1ccco1

| product | barrier (kcal/mol) | reaction energy (kcal/mol) | kind |
|---|---|---|---|
| NC[C@@]12C=C[C@@H](C=N1)O2 | 31.5 ± 0.6 | 12.7 ± 0.6 | [4+2] cycloaddition |
| N#CC1(CN)C=CCO1 | 42.5 ± 0.6 | -6.3 ± 0.6 | addition |
| N#C[C@@H]1C=C[C@@H](CN)O1 | 44.1 ± 0.6 | -5.2 ± 0.6 | addition |
| N=CNCc1ccco1 | 52.4 ± 0.6 | -16.1 ± 0.6 | addition |
| N=Cc1ccc(CN)o1 | 91.0 ± 0.7 | -14.1 ± 0.6 | addition |
| N=CC1(CN)C=C=CO1 | 91.3 ± 0.8 | 60.4 ± 0.6 | addition |

Reactions of C#N.Fc1ccc(-c2ccco2)cc1

| product | barrier (kcal/mol) | reaction energy (kcal/mol) | kind |
|---|---|---|---|
| FC1=C[C@@H]2N=C[C@@H]3C=COC3=C2C=C1 | 44.0 ± 1.0 | 23.1 ± 1.0 | [4+2] cycloaddition |
| N#CC1(c2ccc(F)cc2)C=CCO1 | 45.1 ± 1.0 | -0.4 ± 1.0 | addition |
| F[C@]12C=C[C@](c3ccco3)(C=C1)N=C2 | 45.2 ± 1.0 | 26.9 ± 1.0 | [4+2] cycloaddition |
| N#C[C@@H]1C=C[C@@H](c2ccc(F)cc2)O1 | 45.6 ± 1.0 | -0.7 ± 1.0 | addition |
| FC1=C[C@@H]2C=N[C@@H]3C=COC3=C2C=C1 | 46.1 ± 1.0 | 22.7 ± 1.0 | [4+2] cycloaddition |

Reactions of C#N.C[Si](C)(C)c1ccco1

| product | barrier (kcal/mol) | reaction energy (kcal/mol) | kind |
|---|---|---|---|
| C[Si](C)(C)[C@@]12C=C[C@@H](C=N1)O2 | 32.7 ± 0.8 | 19.0 ± 0.8 | [4+2] cycloaddition |
| C[Si](C)(C)[C@@]12C=C[C@@H](N=C1)O2 | 35.8 ± 0.8 | 18.4 ± 0.8 | [4+2] cycloaddition |
| C[Si](C)(C)C1(C#N)C=CCO1 | 42.9 ± 0.8 | -2.7 ± 0.8 | addition |
| C[Si](C)(C)[C@@H]1C=C[C@@H](C#N)O1 | 44.4 ± 0.8 | 0.0 ± 0.8 | addition |
| [C-]#[N+]C1CC=C([Si](C)(C)C)O1 | 60.3 ± 0.8 | 10.7 ± 0.8 | addition |
| C[Si](C)(C)c1cc(C=N)co1 | 91.7 ± 0.9 | -12.9 ± 0.8 | addition |

Reactions of C#N.Cc1ccco1

| product | barrier (kcal/mol) | reaction energy (kcal/mol) | kind |
|---|---|---|---|
| C[C@@]12C=C[C@@H](C=N1)O2 | 31.3 ± 0.6 | 13.5 ± 0.6 | [4+2] cycloaddition |
| C[C@@]12C=C[C@@H](N=C1)O2 | 32.9 ± 0.6 | 14.6 ± 0.6 | [4+2] cycloaddition |
| CC1(C#N)C=CCO1 | 42.1 ± 0.6 | -4.5 ± 0.6 | addition |
| C[C@@H]1C=C[C@@H](C#N)O1 | 43.9 ± 0.6 | -4.0 ± 0.6 | addition |
| C=NC1C=COC1=C | 51.2 ± 0.6 | 18.0 ± 0.6 | addition |

Reactions of F.NC(=O)c1ccco1

| product | barrier (kcal/mol) | reaction energy (kcal/mol) | kind |
|---|---|---|---|
| N/C(O)=C1\OC=CC1F | 35.8 ± 0.7 | 28.5 ± 0.6 | addition |
| N.O=C(F)c1ccco1 | 37.9 ± 0.6 | 9.0 ± 0.6 |  |
| NC(=O)C1(F)CC=CO1 | 46.9 ± 0.6 | 1.2 ± 0.6 | addition |
| NC(=O)C1=CCC(F)O1 | 50.3 ± 0.6 | -1.9 ± 0.6 | addition |
| NC(=O)C1=CC(F)CO1 | 53.8 ± 0.6 | 4.9 ± 0.6 | addition |

Reactions of C=CCc1ccco1.F

| product | barrier (kcal/mol) | reaction energy (kcal/mol) | kind |
|---|---|---|---|
| CC(F)Cc1ccco1 | 44.0 ± 0.6 | -17.7 ± 0.6 | addition |
| C=CCC1(F)CC=CO1 | 44.3 ± 0.6 | -4.0 ± 0.6 | addition |
| C=CCC1(F)C=CCO1 | 47.0 ± 0.7 | -1.5 ± 0.6 | addition |
| C=CCC1=CC(F)CO1 | 48.0 ± 0.6 | 2.0 ± 0.6 | addition |
| C=CCC1=CCC(F)O1 | 48.2 ± 0.6 | -3.7 ± 0.6 | addition |
| FCCCc1ccco1 | 49.5 ± 0.6 | -14.3 ± 0.6 | addition |

Reactions of F.Nc1ccco1

| product | barrier (kcal/mol) | reaction energy (kcal/mol) | kind |
|---|---|---|---|
| F.N=C1CC=CO1 | 20.9 ± 0.5 | 4.1 ± 0.5 |  |
| NC1(F)C=CCO1 | 31.8 ± 0.5 | -4.5 ± 0.5 | addition |
| NC1=CC(F)CO1 | 35.4 ± 0.5 | -2.4 ± 0.5 | addition |
| NC1=CCC(F)O1 | 47.9 ± 0.5 | -6.1 ± 0.5 | addition |
| N[C@@H]1C=C[C@@H](F)O1 | 50.0 ± 0.5 | -2.6 ± 0.5 | addition |
| N[C@@H]1OC=C[C@H]1F | 53.2 ± 0.5 | 1.9 ± 0.5 | addition |

Reactions of C#CCc1ccco1.S

| product | barrier (kcal/mol) | reaction energy (kcal/mol) | kind |
|---|---|---|---|
| C#CCC1(S)C=CCO1 | 38.7 ± 0.6 | -1.0 ± 0.6 | addition |
| C#CC[C@@H]1C=C[C@@H](S)O1 | 40.1 ± 0.6 | -2.1 ± 0.6 | addition |
| C#CCC1=CCC(S)O1 | 51.3 ± 0.6 | -4.8 ± 0.6 | addition |
| C=C(S)Cc1ccco1 | 51.4 ± 0.6 | -35.8 ± 0.6 | addition |
| S/C=C/Cc1ccco1 | 56.9 ± 0.6 | -33.5 ± 0.6 | addition |

Reactions of O.S.c1coc(C2CC2)c1

| product | barrier (kcal/mol) | reaction energy (kcal/mol) | kind |
|---|---|---|---|
| CC/C=C1/OC=CC1S.O | 53.5 ± 0.7 | -10.3 ± 0.7 |  |

Reactions of S.c1ccoc1

| product | barrier (kcal/mol) | reaction energy (kcal/mol) | kind |
|---|---|---|---|
| SC1C=CCO1 | 39.2 ± 0.4 | -0.7 ± 0.4 | addition |
| SC1C=COC1 | 46.2 ± 0.5 | -2.3 ± 0.4 | addition |
| SC1CC=CO1 | 50.7 ± 0.4 | -3.0 ± 0.4 | addition |

Reactions of BO.c1ccoc1

| product | barrier (kcal/mol) | reaction energy (kcal/mol) | kind |
|---|---|---|---|
| OBC1CC=CO1 | 27.1 ± 0.5 | -15.6 ± 0.5 | addition |
| OBC1C=COC1 | 27.2 ± 0.5 | -13.4 ± 0.5 | addition |
| OBC1C=CCO1 | 34.3 ± 0.5 | -12.9 ± 0.5 | addition |
| O[BH-]1CC=CC=[O+]1 | 40.2 ± 0.5 | -18.9 ± 0.5 |  |
| BOC1C=COC1 | 53.7 ± 0.5 | 3.5 ± 0.5 | addition |
| BOC1C=CCO1 | 53.8 ± 0.6 | 1.1 ± 0.5 | addition |
| BOC1CC=CO1 | 54.6 ± 0.5 | -1.6 ± 0.5 | addition |